Isomers by computed energy, kcal/mol (electronic energies, gas phase; best shapes found; ±0.6 kcal/mol)

CC(=O)NC(=O)C(=O)C(F)(F)F < C=C1NC(=O)C(O)(C(F)(F)F)O1 < C/C(O)=N\C(=O)C(=O)C(F)(F)F < CC(=O)/N=C(/O)C(=O)C(F)(F)F < CC(=O)/N=C1\OC1(O)C(F)(F)F
0, 9, 15, 17, 44

CC(=O)CCl < CC(Cl)C=O < C=C(Cl)CO < CC1(Cl)CO1
0, 4, 15, 23

C=C(S)C(N)=O < O=C1NCC1S < NCC1SC1=O < NCC(=S)C=O < NCC(S)=C=O < NCC([S-])=C=[OH+]
0, 10, 21, 22, 24, 72

O=C(Br)C(=O)B(O)O < O=C=C(Br)OB(O)O < O=C1B(O)OC1(O)Br < OB1O[C@]12O[C@]2(O)Br
0, 3, 26, 65

C=C=C(C)C(=O)CCNC ≈ C=C=C(C)C1(O)CCNC1 ≈ C=C=C(C)C(=O)CNCC < C=C[C@]1(C)N2CC[C@@]1(O)C2
0, 0, 0, 8

CC(=O)C(=C=O)COc1ccccc1 < C=C(O)C(=C=O)COc1ccccc1 < CC(=O)C1=COC2=CC=CC(C2)C1=O < CC1=C2CO[C@]3(C=CC=C[C@@H]3C2=O)O1 < C[C@]12O[C@@H]3C=C[C@H]1C=C3OCC2=C=O
0, 16, 23, 61, 68

CC#CC1CB(O)OC1=O < C/C=C1/OB(O)CC1=C=O < CC#CC(=C=O)CB(O)O < C=C=C=C(C=O)CB(O)O < C=C=C1C(O)=C1CB(O)O
0, 3, 21, 24, 67

CCCC#CC#N ≈ C=C=C(C#N)CC < CC1C/C1=C\C#N < CCC1=C(C#N)C1 < [C-]#[N+]C#CCCC < CC1CC1=C=C=N
0, 0, 4, 18, 29, 43

C/C(=C/N)COC=O < C/C(=C/NC=O)CO < CC(C=N)COC=O < CC1=CNC(O)OC1 < C[C@]12CN[C@H](OC1)O2 < C/C(=C/N=C/O)CO < C/C(=C/N=C\O)CO
0, 1, 2, 7, 8, 12, 15

CC1CCNCC1=O < CC(=O)C(C)CC=N < C[C@H]1CCN2O[C@]12C < C=C1ONCCC1C
0, 4, 40, 47